Isomers, calculated energies in kcal/mol (gas phase, no zero-point energy; best shapes found; from a machine-learned potential, ±0.6 kcal/mol)

CC(=O)COP(=O)(O)O < C/C(O)=C/OP(=O)(O)O < C=C(O)COP(=O)(O)O
0, 10, 12

---

O=P(O)(O)OCB(O)O < OB1COP(O)(O)(O)O1 < OB(O)OP1(O)(O)CO1 < O=P([O-])(O)[OH+]CB(O)O < O=P([O-])([OH2+])OCB(O)O < OB(O)C1OP1(O)(O)O
0, 7, 19, 25, 35, 43

---

C=C=CC1(CO)SOC(=C)S1 < C#COSC1(S)C=C(C)OC1 < C#COSC1(S)COC(=C)C1 < C#COSC(S)(C=C=C)CO
0, 16, 20, 43

---

C[C@]1(F)CC(=N)N([SiH3])[C@]1(C)Br < CC(C)(F)C(C)(Br)N([SiH3])C#N < CC(C)(F)C1(Br)CN[C]N1[SiH3]
0, 20, 38

---

CC1OPCC1=N < CC1OPC=C1N < C=C/C(N)=C\PO < C[C@H]1OP2C[C@@]12N < CC(N)(C=O)C=P < CC1[OH+]P=C[C-]1N
0, 1, 11, 17, 26, 54

---

CN1CCC(C)(F)C1=O < COC1=NCCC1(C)F < COC1=NC[C@H](F)[C@@H]1C < C=CC(C)(F)C(=N)OC < CO[C@]12C[C@@]1(F)CCN2
0, 19, 20, 32, 53